Loss of acetaldehyde: 12 computed examples (gas phase, electronic energies; products apart; closed-shell steps only; from a machine-learned potential)

barrier, reaction energy in eV
C#CN(OCC)C(C)C | C=C=NC(C)C.CC=O | 1.13 ± 0.03 | -1.90 ± 0.03
CO[C@@]1(N=C=O)O[C@H](C)SS1 | CC=O.COc1nc(=O)ss1 | 1.27 ± 0.03 | 0.01 ± 0.03
CC(O)OCC(C)(O)O | CC(O)(O)CO.CC=O | 2.05 ± 0.02 | 0.53 ± 0.02
CC(F)OP(C)N | CC=O.CP(N)F | 2.14 ± 0.02 | 0.27 ± 0.02
CC(O)ON=C=C1CC1 | CC=O.ON=C=C1CC1 | 2.18 ± 0.03 | 0.68 ± 0.03
CC(O)ON=C=C1CC1 | CC=O.O=NC=C1CC1 | 2.23 ± 0.03 | 0.59 ± 0.03
C=COC(C)[SiH](C)C | CC=O.CC=[Si](C)C | 2.52 ± 0.02 | 1.02 ± 0.02
C/C(O)=C(/SO)C(C)O | C/C(O)=C/SO.CC=O | 3.07 ± 0.03 | 0.60 ± 0.03
C=C(BO)C(C)O | C=CBO.CC=O | 3.81 ± 0.02 | 0.76 ± 0.02
C[C@H](F)CC[C@@H](C)O | CC=O.CCC(C)F | 3.91 ± 0.03 | 0.60 ± 0.02
C[C@@H](O)[C@](C)(O)CF | CC(O)CF.CC=O | 4.25 ± 0.02 | 0.74 ± 0.02
CCOCCCOC | CC=O.CCCOC | 4.34 ± 0.09 | 0.14 ± 0.01